Calculated reaction energies (gas phase, no zero-point energy; reactants and products apart; closed-shell steps only)

From CC(=O)OCC(=O)O.O=CO

| product | reaction energy (eV) | kind |
|---|---|---|
| CC(=O)OCC(O)(O)OC=O | 0.10 ± 0.02 | addition |
| CC(O)(OC=O)OCC(=O)O | 0.23 ± 0.02 | addition |
| CC(=O)OC=O.O=C(O)CO | 0.57 ± 0.02 |  |
| C=C(OCC(=O)O)OC(O)O | 1.28 ± 0.02 | addition |
| CC(=O)OCC(=O)OC=O.O | 0.62 ± 0.02 |  |

---

From C=C(CO)NN.C[C@H]1S[C@H](N)S1

| product | reaction energy (eV) | kind |
|---|---|---|
| C[C@H]1S[C@H](NC[C@@H](CO)NN)S1 | -0.51 ± 0.04 | addition |

---

From O=C(O)CC(F)F.S

| product | reaction energy (eV) | kind |
|---|---|---|
| OC(O)(S)CC(F)F | 0.27 ± 0.02 | addition |
| O.O=C(S)CC(F)F | 0.30 ± 0.02 |  |
| O=CCC(F)F.OS | 1.75 ± 0.02 |  |

---

From O=C(O)C[SiH3].c1c[nH]cn1

| product | reaction energy (eV) | kind |
|---|---|---|
| O=C(O)C[SiH2]C1C=NCN1 | 0.02 ± 0.03 | addition |
| O=C(C[SiH3])OC1CNC=N1 | 0.21 ± 0.03 | addition |
| O=C(O)C[SiH2]C1N=CCN1 | 0.07 ± 0.03 | addition |
| O=C(O)C[SiH2]N1C=CNC1 | -0.30 ± 0.03 | addition |
| O/C(=C/[SiH3])OC1CNC=N1 | 1.03 ± 0.03 | addition |
| O=C(O)C[SiH2]N1[CH-][NH+]=CC1 | 1.08 ± 0.03 | addition |

---

From CC(=O)/[NH+]=C/CC(F)(F)F

| product | reaction energy (eV) | kind |
|---|---|---|
| CC1=[NH+]C(CC(F)(F)F)O1 | 0.29 ± 0.03 | ring closure (ring of 4) |
| CC(=[OH+])/N=C/CC(F)(F)F | 0.29 ± 0.03 | [1,3] hydrogen shift |
| CC(=[OH+])/N=C\CC(F)(F)F | 0.24 ± 0.03 | [1,3] hydrogen shift |
| C=C(O)/[NH+]=C/CC(F)(F)F | 0.36 ± 0.03 | [1,3] hydrogen shift |

---

From C=CNC(F)F.NOC1C=C1N

| product | reaction energy (eV) | kind |
|---|---|---|
| NO[C@@H]1C[C@@]1(N)C/C=N/C(F)F | -1.77 ± 0.04 | addition |
| NO[C@@H]1C[C@@]1(N)C/C=N\C(F)F | -1.62 ± 0.04 | addition |
| NO[C@@H]1[C@H](N)[C@H]1C/C=N\C(F)F | -1.48 ± 0.04 | addition |

---

From C/C=C1/CNO/C1=C/N

| product | reaction energy (eV) | kind |
|---|---|---|
| CCC1=C(C=N)ONC1 | -0.22 ± 0.03 | [1,5] hydrogen shift |

---

From CN(CO)CC1=CN1

| product | reaction energy (eV) | kind |
|---|---|---|
| N=C1CCN(CO)C1 | -3.24 ± 0.02 |  |
| OCN1C[C-]2C[NH+]2C1 | -0.09 ± 0.02 |  |
| CN1COC2(CN2)C1 | -2.13 ± 0.02 |  |
| C=O.CNCC1=CN1 | 0.80 ± 0.02 | loss of formaldehyde |

---

From CC(N)=C=C=S.NSC(O)[SiH3]

| product | reaction energy (eV) | kind |
|---|---|---|
| C/C(N)=C(\[C]S)[SiH2]C(O)SN | -0.02 ± 0.03 | addition |
| C/C(N)=C\C(=S)OC([SiH3])SN | -1.62 ± 0.03 | addition |
| C[C@@H](N)C#CS[SiH2][C@@H](O)SN | -1.17 ± 0.03 | addition |

---

From O=C=C(Cl)C1=NCC1Br

| product | reaction energy (eV) | kind |
|---|---|---|
| C=N/C(=C/Br)C(Cl)=C=O | 0.17 ± 0.03 | ring opening |
| C=CBr.N#CC(Cl)=C=O | 0.36 ± 0.03 | retro-[2+2] cycloaddition |
| Br.O=C=C(Cl)C1=NC=C1 | 2.26 ± 0.03 | loss of hydrogen bromide |
| O=C/C(Cl)=C1\N=CC1Br | -0.03 ± 0.03 | [1,5] hydrogen shift |
| OC1=C(Cl)[C@@]12N=C[C@H]2Br | 1.55 ± 0.03 |  |

---

From COC1(C)PC=C1C

| product | reaction energy (eV) | kind |
|---|---|---|
| CO/C(C)=C(\C)C=P | -0.01 ± 0.02 | ring opening |
| C=O.CC1=C(C)PC1 | 0.41 ± 0.02 | loss of formaldehyde |
| CO[C@@]1(C)P2C[C@@]21C | 0.14 ± 0.02 |  |
| C.COC1=PC=C1C | 1.48 ± 0.09 | loss of methane |
| CO[C@@]1(C)P=C[C@H]1C | 0.12 ± 0.02 | [1,3] hydrogen shift |

---

From C/C(C=N)=C(\S)CCN

| product | reaction energy (eV) | kind |
|---|---|---|
| CC(=C/N)/C(S)=C\CN | 0.12 ± 0.03 | [1,5] hydrogen shift |
| CC(=C/N)/C(S)=C/CN | 0.14 ± 0.03 | [1,5] hydrogen shift |
| C=C(S)C(C)C=N.C=N | 1.22 ± 0.03 |  |
| C/C(=C\N)C(=S)CCN | -0.22 ± 0.03 | [1,5] hydrogen shift |
| C=C(S)/C(C)=C\NCN | 0.38 ± 0.03 | [1,5] shift of a group |
| C/C(=C/N)C(S)CC=N | 0.08 ± 0.03 |  |
| C/C(=C/N)C(S)C[C]N | 1.54 ± 0.03 |  |
| C[C@@H](C=N)[C@]1(S)CCN1 | 0.54 ± 0.03 |  |